Reactions found by calculation (gas phase, no zero-point energy; reactants and products apart)

reactant: C#Cc1cc[n:2]c([OH:1])c1
product: C#Cc1cc[nH:2]c(=[O:1])c1
bonds: broken O1-H3; formed N2-H3
barrier: 159 ± 3 kJ/mol
reaction energy: 3 ± 3 kJ/mol

reactant: c1cc([C:3]#[CH:4])[cH:2]c([OH:1])n1
product: C1=NC(=[O:1])[CH:2]2C(=C1)[C:3]2=[CH2:4]
bonds: broken O1-H5; formed C2-C3, C4-H5
barrier: 451 ± 3 kJ/mol
reaction energy: 226 ± 3 kJ/mol

reactant: Oc1cc(C#[CH:2])c[cH:1]n1
product: OC1=CC(=C=[CH2:2])C=[C:1]=N1
bonds: broken C1-H3; formed C2-H3
barrier: 656 ± 3 kJ/mol
reaction energy: 290 ± 9 kJ/mol

reactant: C[C@@H]1[C@@H](F)ON[C@:1]1([OH:2])[Cl:3]
product: C[C@@H]1[C@@H](F)ON[C:1]1=[O:2].[ClH:3]
bonds: broken C1-Cl3, O2-H4; formed Cl3-H4
barrier: 69 ± 3 kJ/mol
reaction energy: -5 ± 3 kJ/mol

reactant: C[C@@H]1[C@@H](F)O[NH:1][C@@:2]1(Cl)[OH:3]
product: C[C@H]([C@@H](F)O[NH2:1])[C:2](Cl)=[O:3]
bonds: broken N1-C2, O3-H4; formed N1-H4
barrier: 158 ± 3 kJ/mol
reaction energy: -9 ± 3 kJ/mol

reactant: C[C@H:1]1[C@@](O)(Cl)NO[C@@H:2]1[F:3]
product: C[C:1]1=[CH:2]ONC1(O)Cl.[FH:3]
bonds: broken C1-H4, C2-F3; formed F3-H4
barrier: 231 ± 3 kJ/mol
reaction energy: 62 ± 3 kJ/mol

reactant: C[C@@H]1[C@@H](F)O[NH:1][C@@:2]1(Cl)[OH:3]
product: C[C@@H]1[C@@H](F)O[N:1]=[C:2]1Cl.[OH2:3]
bonds: broken N1-H4, C2-O3; formed O3-H4
barrier: 249 ± 3 kJ/mol
reaction energy: 23 ± 3 kJ/mol

reactant: C[C@@H:1]1[C@@H](F)ON[C@@:2]1(Cl)[OH:3]
product: C[C:1]1=[C:2](Cl)NOC1F.[OH2:3]
bonds: broken C1-H4, C2-O3; formed O3-H4
barrier: 324 ± 3 kJ/mol
reaction energy: 68 ± 3 kJ/mol

reactant: C[C@@H:1]1[C@@H](F)ON[C@@:2]1(Cl)[OH:3]
product: C[CH2:1]C(F)ON[C:2](Cl)=[O:3]
bonds: broken C1-C2, O3-H4; formed C1-H4
barrier: 344 ± 3 kJ/mol
reaction energy: -27 ± 3 kJ/mol

reactant: CC[OH:3].CO[S:1](C)(=O)=[O:2]
product: CC[O:3][S:1](C)(=O)(OC)[OH:2]
bonds: broken O3-H4; formed S1-O3, O2-H4
barrier: 173 ± 3 kJ/mol
reaction energy: 152 ± 3 kJ/mol

reactant: CC[OH:3].CS(=O)(=O)[O:2][CH3:1]
product: CC[O:3][CH3:1].CS(=O)(=O)[OH:2]
bonds: broken C1-O2, O3-H4; formed C1-O3, O2-H4
barrier: 227 ± 3 kJ/mol
reaction energy: -3 ± 3 kJ/mol

reactant: COS(C)(=O)=O.C[CH2:1][OH:2]
product: COS(C)(=O)=O.C[CH:1]=[O:2].[H:3][H:4]
bonds: broken C1-H3, O2-H4; formed H3-H4
barrier: 306 ± 3 kJ/mol
reaction energy: 99 ± 3 kJ/mol

reactant: CO[S:1](C)(=O)=[O:2].OC[CH3:3]
product: CO[S:1](C)(=O)([OH:2])[CH2:3]CO
bonds: broken C3-H4; formed S1-C3, O2-H4
barrier: 351 ± 3 kJ/mol
reaction energy: 231 ± 3 kJ/mol

reactant: CC[OH:3].CO[S:1](=O)(=O)[CH3:2]
product: CC[O:3][S:1](=O)(=O)OC.[CH4:2]
bonds: broken S1-C2, O3-H4; formed S1-O3, C2-H4
barrier: 409 ± 3 kJ/mol
reaction energy: -26 ± 3 kJ/mol

reactant: CC(C)(C)C[O:1][S:2](C)(=O)=O.[ClH:3]
product: CC(C)(C)C[OH:1].C[S:2](=O)(=O)[Cl:3]
bonds: broken O1-S2, Cl3-H4; formed O1-H4, S2-Cl3
barrier: 217 ± 3 kJ/mol
reaction energy: 45 ± 3 kJ/mol

reactant: CC(C)(C)CO[S:1](=O)([CH3:2])=[O:3].[ClH:4]
product: CC(C)(C)CO[S:1](=O)[OH:3].[CH3:2][Cl:4]
bonds: broken S1-C2, Cl4-H5; formed C2-Cl4, O3-H5
barrier: 298 ± 3 kJ/mol
reaction energy: 48 ± 3 kJ/mol

reactant: CC(C)(C)CO[S:1](C)(=O)=[O:2].[ClH:3]
product: CC(C)(C)CO[S:1](C)=O.[OH:2][Cl:3]
bonds: broken S1-O2, Cl3-H4; formed O2-Cl3, O2-H4
barrier: 320 ± 3 kJ/mol
reaction energy: 246 ± 3 kJ/mol